Calculated reaction path (gas phase, no zero-point energy; from a machine-learned potential, ±0.8 kcal/mol)

C/[O+]=C(\O)Cc1ccc(F)cc1 → COC(O)[CH+]c1ccc(F)cc1 ([1,2] hydrogen shift)

22
reactant, positions in Å
C -1.33 -0.34 -0.27
C -0.43 -1.22 -1.07
O 0.83 -1.27 -0.84
O -0.92 -1.93 -1.99
C -0.03 -2.82 -2.76
C -0.55 0.61 0.60
C -0.04 0.17 1.83
C 0.75 1.02 2.60
C 0.99 2.30 2.14
F 1.73 3.12 2.87
C 0.48 2.76 0.93
C -0.29 1.91 0.16
H -1.96 -1.02 0.32
H -2.00 0.16 -0.97
H 1.05 -0.65 -0.12
H -0.68 -3.26 -3.50
H 0.75 -2.23 -3.21
H 0.37 -3.57 -2.08
H -0.26 -0.82 2.19
H 1.15 0.71 3.55
H 0.69 3.77 0.62
H -0.70 2.26 -0.78

22
transition state, 50.9 kcal/mol above the reactant
C -0.81 -0.50 -0.07
C -0.33 -1.00 -1.33
O 0.80 -0.59 -1.95
O -1.26 -1.49 -2.14
C -0.79 -2.39 -3.17
C -0.20 0.42 0.81
C -0.63 0.41 2.16
C -0.12 1.32 3.06
C 0.81 2.25 2.61
F 1.30 3.12 3.46
C 1.24 2.31 1.28
C 0.74 1.39 0.39
H -0.04 -1.82 -0.44
H -1.72 -1.00 0.24
H 1.53 -0.49 -1.33
H -1.69 -2.75 -3.66
H -0.15 -1.87 -3.87
H -0.25 -3.22 -2.71
H -1.36 -0.31 2.48
H -0.43 1.33 4.10
H 1.94 3.07 0.99
H 1.04 1.45 -0.65

22
product, +35.6 kcal/mol relative to the reactant
C -0.43 -0.79 0.19
C 0.05 -1.32 -1.12
O 1.01 -0.48 -1.70
O -1.11 -1.47 -1.86
C -0.93 -2.24 -3.05
C -0.06 0.31 0.92
C -0.77 0.54 2.15
C -0.50 1.62 2.94
C 0.49 2.51 2.49
F 0.76 3.54 3.23
C 1.22 2.34 1.30
C 0.95 1.25 0.52
H 0.50 -2.31 -0.91
H -1.23 -1.40 0.60
H 1.47 -0.96 -2.39
H -1.92 -2.37 -3.47
H -0.30 -1.72 -3.76
H -0.50 -3.21 -2.80
H -1.53 -0.17 2.45
H -1.01 1.82 3.87
H 1.96 3.07 1.04
H 1.48 1.09 -0.40

Changing bonds at start, saddle and product (Å; atoms numbered as listed): C1–H13 1.09, 1.57, 2.10; C2–H13 2.08, 1.24, 1.10